Substituent effects on [R]C=CO with water (addition), computed (electronic energies, gas phase; relative to separate molecules; lowest routes found; from a machine-learned potential)

R = trifluoromethoxy: O.O/C=C/OC(F)(F)F → OC(O)COC(F)(F)F

barrier, kJ/mol
CC(=O)/C=C/O.O → CC(=O)CC(O)O: 174 ± 1
CC(=O)N/C=C/O.O → CC(=O)NCC(O)O: 207 ± 2
CP(C)/C=C/O.O → CP(C)CC(O)O: 213 ± 2
C=CO.O → CC(O)O: 213 ± 1
O.O/C=C/Cc1ccccc1 → OC(O)CCc1ccccc1: 219 ± 2
O.O/C=C/OC(F)(F)F → OC(O)COC(F)(F)F: 223 ± 3